Computed reactions, easiest found (gas phase, no zero-point energy; products apart; from a machine-learned potential)

**CC1(N=C=O)OCNS1**

| product | barrier (kcal/mol) | reaction energy (kcal/mol) |
|---|---|---|
| C=[NH+][S-].CC(=O)N=C=O | 25 ± 1 | 19 ± 1 |
| C=C1OCNS1.N=C=O | 36 ± 1 | 19 ± 1 |
| CC1=NC(=O)OCNS1 | 47 ± 1 | 1 ± 1 |
| C/C(=N/C=O)SNC=O | 48 ± 1 | 1 ± 1 |
| CC12N=C(O)N(CO1)S2 | 57 ± 1 | 18 ± 1 |
| C/C(=N/C=O)OCN=S | 62 ± 1 | 40 ± 2 |